Lowest calculated barriers found (gas phase, electronic energies; reactants and products apart; closed-shell steps only; from a machine-learned potential)

From CB1C(F)=C1F.CN(C)CCS

| product | barrier (kcal/mol) | reaction energy (kcal/mol) |
|---|---|---|
| C[B-]12C(F)C1(F)SCC[N+]2(C)C | 50.4 ± 0.9 | -40.2 ± 0.9 |
| CN(C)CC[S+]1[B-]2(C)C(F)C12F | 52.1 ± 0.8 | -14.4 ± 0.9 |
| CB(/C(F)=C/F)C(S)CN(C)C | 54.2 ± 0.8 | -33.4 ± 0.8 |
| CB(CN(C)CCS)/C(F)=C/F | 55.6 ± 0.8 | -34.8 ± 0.8 |
| C/B=C(/F)[C@@H](F)[C@@H](S)CN(C)C | 63.9 ± 0.9 | -0.9 ± 0.8 |
| CB(S)/C(F)=C(/F)CCN(C)C | 68.7 ± 0.8 | -61.3 ± 0.8 |


From C/C(N)=C(\N)F.C1OCPNO1

| product | barrier (kcal/mol) | reaction energy (kcal/mol) |
|---|---|---|
| C[C@@H](N)[C@](N)(F)P1COCON1 | 38.0 ± 0.9 | -26.5 ± 0.8 |
| C[C@@]1(N)COCONP[C@]1(N)F | 71.8 ± 0.9 | -24.6 ± 0.8 |


From FC(F)N1C=CC=CC1

| product | barrier (kcal/mol) | reaction energy (kcal/mol) |
|---|---|---|
| C=C/C=C\C=N\C(F)F | 34.7 ± 0.6 | 12.0 ± 0.6 |
| FC(F)[N+]1=CCC=C[CH-]1 | 53.8 ± 0.6 | 27.7 ± 0.7 |
| FC(F)C1C=CC=NC1 | 69.6 ± 0.6 | -0.2 ± 0.6 |
| FC(F)N1[C@@H]2C=CC[C@@H]21 | 72.2 ± 0.6 | 15.3 ± 0.6 |
| FC(F)=[N+]1[CH-]C=CCC1 | 75.2 ± 2.1 | 40.2 ± 0.6 |


From O=C(O)CN1C=CC=CC1

| product | barrier (kcal/mol) | reaction energy (kcal/mol) |
|---|---|---|
| C=C/C=C\C=N\CC(=O)O | 33.7 ± 0.7 | 11.5 ± 0.7 |
| O=C(O)C[N+]1=CCC=C[CH-]1 | 50.1 ± 0.7 | 22.4 ± 0.7 |
| O=C(O)CC1C=CC=NC1 | 55.0 ± 0.7 | -8.2 ± 0.7 |
| O[C@@]12CN3C[C@@H](C=C[C@@H]31)O2 | 57.0 ± 0.7 | 31.0 ± 0.7 |
| O[C@@]12CN3C[C@@H]1C=C[C@H]3O2 | 59.2 ± 0.8 | 32.2 ± 0.7 |
| O=C1CN2CC=CC(C2)O1 | 61.1 ± 0.7 | 3.0 ± 0.7 |


From CC(=O)ON1C=CC=CC1

| product | barrier (kcal/mol) | reaction energy (kcal/mol) |
|---|---|---|
| CC(=O)OC1C=CCN=C1 | 22.8 ± 0.7 | -35.3 ± 0.7 |
| C=C/C=C\C=N\OC(C)=O | 26.6 ± 0.7 | 4.2 ± 0.7 |
| CC(=O)O.c1ccncc1 | 37.1 ± 2.2 | -55.3 ± 0.7 |
| CC=O.[O-][n+]1ccccc1 | 45.8 ± 0.7 | 6.3 ± 0.7 |
| C[C@@]12O[C@H]3C=C[C@@H]1CN3O2 | 47.1 ± 0.7 | 17.9 ± 0.8 |
| CC(=O)O[N+]1=CCC=C[CH-]1 | 53.8 ± 0.7 | 24.4 ± 0.7 |


From COc1ccc(N2C=CC=CC2)cc1

| product | barrier (kcal/mol) | reaction energy (kcal/mol) |
|---|---|---|
| COc1ccc(C2C=CC=NC2)cc1 | 62.2 ± 1.0 | -3.2 ± 1.0 |


From Nc1ccc(N2C=CC=CC2)cc1

| product | barrier (kcal/mol) | reaction energy (kcal/mol) |
|---|---|---|
| C=C/C=C\C=N\c1ccc(N)cc1 | 31.8 ± 0.9 | 11.9 ± 0.9 |
| Nc1ccc(C2C=CC=NC2)cc1 | 61.9 ± 0.9 | -3.4 ± 0.9 |


From CCN1C=CC=CC1

| product | barrier (kcal/mol) | reaction energy (kcal/mol) |
|---|---|---|
| C=C/C=C\C=N\CC | 32.7 ± 0.6 | 11.6 ± 0.6 |
| CCC1C=CC=NC1 | 57.0 ± 0.6 | -5.2 ± 0.6 |
| C1=CCN=CC1.C=C | 61.4 ± 0.6 | 22.0 ± 0.6 |
| CC.c1ccncc1 | 65.3 ± 2.1 | -15.8 ± 0.6 |
| C/C=[N+]1/[CH-]C=CCC1 | 68.8 ± 2.1 | 26.9 ± 0.6 |


From CN(C)N1C=CC=CC1

| product | barrier (kcal/mol) | reaction energy (kcal/mol) |
|---|---|---|
| C=C/C=C\C=N\N(C)C | 25.3 ± 0.6 | 2.3 ± 0.6 |
| C1=CCN=CC1.C=NC | 39.8 ± 0.6 | -4.8 ± 0.6 |
| CN(C)[N+]1=CCC=C[CH-]1 | 46.8 ± 0.7 | 19.7 ± 0.6 |
| CN1CC2C=CCN1C2 | 69.4 ± 0.6 | -10.7 ± 0.7 |
| CN(C)N1[C@@H]2C=CC[C@@H]21 | 73.7 ± 0.6 | 11.0 ± 0.6 |


From N#CCN1C=CC=CC1

| product | barrier (kcal/mol) | reaction energy (kcal/mol) |
|---|---|---|
| C=C/C=C\C=N\CC#N | 34.0 ± 0.6 | 11.3 ± 0.6 |
| N#CC[N+]1=CCC=C[CH-]1 | 51.5 ± 0.7 | 23.8 ± 0.6 |
| N#CCC1C=CC=NC1 | 52.1 ± 2.1 | -8.4 ± 0.6 |
| N#C[CH-][N+]1=CC=CCC1 | 62.5 ± 2.1 | 13.9 ± 0.6 |
| N#CCN1[C@@H]2C=CC[C@@H]21 | 72.2 ± 0.6 | 14.9 ± 0.6 |
| C1=C[C@@H]2C3=N[C@H]1CN2C3 | 75.0 ± 0.7 | 52.3 ± 0.7 |


From Fc1ccc(N2C=CC=CC2)cc1

| product | barrier (kcal/mol) | reaction energy (kcal/mol) |
|---|---|---|
| FC1=C[C@@H]2[C@@H]3C=C[C@H]4N(C3)[C@@]24C=C1 | 54.0 ± 0.9 | 28.5 ± 0.9 |
| Fc1ccc(C2C=CC=NC2)cc1 | 62.0 ± 0.9 | -3.0 ± 0.9 |


From CSN1C=CC=CC1

| product | barrier (kcal/mol) | reaction energy (kcal/mol) |
|---|---|---|
| C=C/C=C\C=N\SC | 31.3 ± 0.6 | 7.4 ± 0.6 |
| CSC1C=CC=NC1 | 34.4 ± 0.6 | -8.1 ± 0.6 |
| C1=CCN=CC1.C=S | 43.8 ± 0.6 | 18.3 ± 0.6 |
| CS[N+]1=CCC=C[CH-]1 | 50.3 ± 0.6 | 23.9 ± 0.6 |